Addition: 4 computed examples (electronic energies, gas phase; relative to separate molecules; closed-shell steps only; machine-learned potential, ±0.8 kcal/mol)

barrier, reaction energy in kcal/mol
C/C=C(/O)[SiH3].CC1=C(S)CC1 → CC[C@](O)([SiH3])[C@@]1(C)CCC1=S: 21, -25
C1[SiH2]P1.NSC=O → NSC(O)P1C[SiH2]1: 49, -8
CC(C)(C)O.NCOC#CO → CC(C)(C)OC(O)[C]OCN: 52, -10
C=C(Cl)C(F)=S.O=CNC(=O)F → CC(Cl)(O/C(F)=N\C=O)C(F)=S: 58, 15